Computed barriers and reaction energies (gas phase, no zero-point energy; products apart; from a machine-learned potential)

CCC[CH:1]([SH:2])[SH:3] → CCC[CH:1]=[S:3].[SH2:2] (loss of hydrogen sulfide): broken C1–S2, S3–H4; formed S2–H4; ΔE = 18.5 ± 0.4 kcal/mol, barrier 46.3 ± 0.4 kcal/mol

CC[CH2:1][CH:2](S)[SH:3] → CC/[CH:1]=[CH:2]/S.[SH2:3] (loss of hydrogen sulfide): broken C1–H4, C2–S3; formed S3–H4; ΔE = 19.3 ± 0.4 kcal/mol, barrier 64.6 ± 2.0 kcal/mol

CC[CH2:1][CH:2](S)[SH:3] → CC[CH3:1].S[CH:2]=[S:3] (fragmentation): broken C1–C2, S3–H4; formed C1–H4; ΔE = 16.1 ± 0.4 kcal/mol, barrier 81.5 ± 0.4 kcal/mol

CCC[CH:1](S)[SH:2] → CCC[C:1](S)=[S:2].[H:3][H:4] (loss of hydrogen): broken C1–H3, S2–H4; formed H3–H4; ΔE = 24.8 ± 0.4 kcal/mol, barrier 83.1 ± 0.4 kcal/mol

C[CH2:1][CH2:2][CH:3](S)[SH:4] → C[CH2:1][CH:3](S)[CH2:2][SH:4] (rearrangement): broken C1–C2, C3–S4; formed C1–C3, C2–S4; ΔE = -1.0 ± 0.4 kcal/mol, barrier 89.0 ± 0.5 kcal/mol


C[SiH:3]([CH:2]=C=[CH2:1])[OH:4] → C([CH3:1])#[CH:2].C[SiH:3]=[O:4] (fragmentation): broken C2–Si3, O4–H5; formed C1–H5; ΔE = 46.1 ± 0.4 kcal/mol, barrier 39.9 ± 0.4 kcal/mol

C[SiH:3](O)[CH:2]=C=[CH2:1] → C[SiH:3](O)[CH2:1]C#[CH:2] ([1,3] shift of a group): broken C2–Si3; formed C1–Si3; ΔE = 2.2 ± 0.4 kcal/mol, barrier 45.3 ± 0.4 kcal/mol

C=C=C[SiH:1]([CH3:2])[OH:3] → C=C=C[SiH:1]=[O:3].[CH4:2] (loss of methane): broken Si1–C2, O3–H4; formed C2–H4; ΔE = 42.1 ± 0.4 kcal/mol, barrier 68.6 ± 0.5 kcal/mol


C=C(C)/C=C/[CH2:4][O:3][CH:2](C=[CH2:1])CC → C=C(C)/C=C/[CH:4]=[O:3].CC/[CH:2]=C\[CH3:1] (fragmentation): broken C2–O3, C4–H5; formed C1–H5; ΔE = 0.7 ± 0.5 kcal/mol, barrier 49.6 ± 0.5 kcal/mol

C=CC(CC)OC/[CH:1]=C/C(C)=[CH2:2] → C=C[C@@H](CC)OC[C@@H:1]1C=C(C)[CH2:2]1 (ring closure (ring of 4)): formed C1–C2; ΔE = 9.7 ± 0.5 kcal/mol, barrier 49.7 ± 0.5 kcal/mol

C=C(C)/C=C/CO[CH:2](C=[CH2:1])[CH2:3][CH3:4] → C=C(C)/C=C/CO/[CH:2]=C/[CH3:1].[CH2:3]=[CH2:4] (loss of ethylene): broken C2–C3, C4–H5; formed C1–H5; ΔE = 23.6 ± 0.5 kcal/mol, barrier 61.2 ± 0.5 kcal/mol